Loss of carbon monoxide, calculated (electronic energies, gas phase; products apart; closed-shell steps only; ±0.5 kcal/mol)

reaction energy in kcal/mol
CO/C(=N/CS)C(=S)C=O>>CO/C([C]S)=N/CS.[C-]#[O+]  +42
CC(=O)C1(C)COC1=O>>CC(=O)C1(C)CO1.[C-]#[O+]  +26
O=C(Cl)C1(Cl)CN1>>N=C(Cl)CCl.[C-]#[O+]  -12
CC(CN)C(=O)SC=O>>CC(CN)C(O)=S.[C-]#[O+]  +3
O=CC1C=CC1>>C1=CCC1.[C-]#[O+]  +1